Easiest calculated reactions found for CSC1=CC(=O)C=CC1=O, by partner (gas phase, no zero-point energy; relative to separate molecules)

| partner | products | barrier (kcal/mol) | reaction energy (kcal/mol) |
|---|---|---|---|
| dimethylamine | CSC1=CC(=O)C=CC1(O)N(C)C | 29.6 ± 0.9 | -9.3 ± 0.9 |
| formonitrile oxide | CSC1=CC(=O)[C@@H]2ON=C[C@@H]2C1=O | 13.7 ± 0.9 | -32.8 ± 0.9 |
| hydrogen fluoride | CSC1=CC(O)(F)C=CC1=O | 39.1 ± 0.8 | 1.2 ± 0.8 |
| phosphaethene | C/[S+]=C1\C([O-])=C[C@@H]2PC[C@H]1C2=O | 19.3 ± 0.8 | -2.5 ± 2.2 |
| phenol | CSC1=CC(=O)C[C@@H]([C@@H]2C=CC=CC2=O)C1=O | 34.9 ± 1.2 | 0.0 ± 1.2 |
| hydrogen sulfide | CSC1=CC(O)(S)C=CC1=O | 33.3 ± 2.1 | -0.6 ± 0.8 |
| imidazole | CS[C@@]12C(=O)C=CC(=O)[C@@H]1[C@@H]1C=N[C@H]2N1 | 23.9 ± 1.1 | 4.0 ± 1.1 |